Calculated start, saddle point and product (electronic energies, gas phase; machine-learned potential, ±3 kJ/mol)

Cc1ccc(NC(N)=S)cc1 → Cc1ccc(/N=C(\N)S)cc1 ([1,3] hydrogen shift)

21
reactant, positions in Å
N 0.250 2.209 -0.689
C 1.490 2.763 -0.706
S 1.713 4.340 -1.182
N 2.519 1.968 -0.332
C -0.119 0.898 -0.311
C 0.530 -0.222 -0.826
C 0.116 -1.495 -0.449
C -0.961 -1.683 0.414
C -1.438 -3.064 0.766
C -1.613 -0.553 0.904
C -1.194 0.725 0.557
H -0.481 2.875 -0.869
H 3.396 2.436 -0.212
H 2.349 1.123 0.186
H 1.338 -0.099 -1.533
H 0.631 -2.357 -0.853
H -2.181 -3.407 0.046
H -0.618 -3.779 0.759
H -1.899 -3.080 1.752
H -2.451 -0.669 1.579
H -1.694 1.595 0.962

21
transition state, 149 kJ/mol above the reactant
N 0.263 2.184 -0.639
C 1.502 2.625 -0.651
S 1.458 4.258 -1.203
N 2.608 1.940 -0.309
C -0.129 0.877 -0.286
C 0.504 -0.253 -0.806
C 0.069 -1.525 -0.449
C -1.010 -1.704 0.415
C -1.501 -3.080 0.765
C -1.645 -0.565 0.915
C -1.215 0.709 0.573
H 0.032 3.481 -1.097
H 3.454 2.454 -0.162
H 2.503 1.056 0.159
H 1.317 -0.137 -1.511
H 0.570 -2.392 -0.861
H -2.250 -3.419 0.049
H -0.687 -3.801 0.757
H -1.959 -3.093 1.753
H -2.486 -0.679 1.586
H -1.710 1.585 0.967

21
product, +52 kJ/mol relative to the reactant
N 0.016 2.134 -0.862
C 1.186 2.612 -0.705
S 1.546 4.263 -1.228
N 2.293 1.975 -0.192
C -0.239 0.816 -0.423
C 0.399 -0.292 -0.985
C 0.087 -1.575 -0.552
C -0.864 -1.793 0.445
C -1.216 -3.185 0.885
C -1.501 -0.679 0.992
C -1.203 0.607 0.563
H 0.264 4.541 -1.478
H 2.980 2.560 0.253
H 2.110 1.103 0.279
H 1.129 -0.142 -1.769
H 0.591 -2.422 -0.999
H -1.973 -3.621 0.231
H -0.345 -3.837 0.861
H -1.615 -3.187 1.898
H -2.246 -0.820 1.764
H -1.713 1.463 0.983

Changing bonds at start, saddle and product (Å; atoms numbered as listed): N1-H12 1.01, 1.40, 2.50; S3-H12 2.66, 1.63, 1.34